Calculated start, saddle point and product (gas phase, no zero-point energy; machine-learned potential, ±2 kJ/mol)

C[C@H](Br)[C@](C)(O)F → CC(=O)C(C)Br.F (loss of hydrogen fluoride)

Reactant (Å):
C -0.381 0.086 1.859
C -0.543 -0.457 0.454
Br 0.045 -2.314 0.412
C 0.200 0.363 -0.608
C 0.036 -0.122 -2.022
O 1.542 0.519 -0.357
F -0.417 1.622 -0.522
H -0.997 -0.483 2.550
H 0.651 0.002 2.201
H -0.690 1.129 1.887
H -1.590 -0.490 0.169
H 0.464 0.624 -2.688
H 0.551 -1.067 -2.158
H -1.020 -0.247 -2.252
H 1.663 0.804 0.553

Transition state (Å), 172 kJ/mol above it:
C -0.333 -0.076 1.898
C -0.552 -0.529 0.479
Br -0.156 -2.447 0.317
C 0.363 0.096 -0.542
C 0.103 -0.132 -1.989
O 1.524 0.523 -0.172
F -0.186 1.897 -0.303
H -0.976 -0.642 2.569
H 0.704 -0.222 2.188
H -0.579 0.982 1.971
H -1.583 -0.431 0.153
H 0.484 0.718 -2.547
H 0.659 -1.021 -2.283
H -0.952 -0.289 -2.191
H 0.997 1.541 -0.072

Product (Å), at 2 kJ/mol:
C -0.641 0.050 1.625
C -0.695 -0.603 0.268
Br -0.170 -2.488 0.387
C 0.213 0.022 -0.773
C 0.172 -0.518 -2.174
O 0.948 0.946 -0.485
F 1.447 2.548 1.569
H -1.325 -0.450 2.306
H 0.364 0.010 2.037
H -0.927 1.097 1.539
H -1.708 -0.642 -0.132
H 0.379 0.289 -2.870
H 0.950 -1.275 -2.276
H -0.781 -0.990 -2.398
H 1.290 1.970 0.855

Changing bonds at start, saddle and product (Å; atoms numbered as listed): C4–F7 1.40, 1.90, 3.66; O6–H15 0.96, 1.15, 1.72; F7–H15 2.48, 1.26, 0.93


C=C(CCN)COCC → C=C(C)CCN.CC=O (loss of acetaldehyde)

Reactant (Å):
C -0.077 -2.324 -0.776
C 0.184 -1.044 -0.502
C -0.062 0.049 -1.506
C 1.183 0.480 -2.278
N 2.182 1.071 -1.389
C 0.754 -0.643 0.834
O 0.036 0.417 1.442
C -1.272 0.036 1.823
C -1.909 1.197 2.545
H -0.466 -2.628 -1.740
H 0.105 -3.100 -0.046
H -0.478 0.921 -0.993
H -0.807 -0.289 -2.229
H 0.868 1.157 -3.081
H 1.629 -0.397 -2.748
H 1.806 1.902 -0.949
H 2.992 1.363 -1.918
H 0.774 -1.514 1.500
H 1.766 -0.269 0.697
H -1.219 -0.848 2.471
H -1.859 -0.242 0.942
H -1.328 1.465 3.425
H -2.920 0.937 2.859
H -1.964 2.066 1.892

Transition state (Å), 208 kJ/mol above it:
C -0.796 -1.694 -0.197
C 0.291 -0.833 -0.420
C 0.138 0.327 -1.374
C 1.385 0.672 -2.180
N 2.387 1.329 -1.341
C 1.201 -0.804 0.627
O 0.129 0.042 1.969
C -1.094 -0.384 2.048
C -2.192 0.653 1.913
H -1.633 -1.698 -0.888
H -0.601 -2.648 0.281
H -0.172 1.221 -0.821
H -0.668 0.098 -2.071
H 1.082 1.284 -3.038
H 1.827 -0.244 -2.574
H 2.024 2.213 -1.004
H 3.216 1.542 -1.879
H 1.353 -1.706 1.202
H 2.003 -0.083 0.635
H -1.282 -1.175 2.789
H -1.301 -1.096 0.944
H -2.175 1.324 2.772
H -3.174 0.181 1.861
H -2.034 1.246 1.015

Product (Å), at -9 kJ/mol:
C -1.631 -1.299 -0.863
C -0.193 -0.876 -0.776
C 0.104 0.440 -1.444
C 1.566 0.808 -1.649
N 2.260 1.043 -0.380
C 0.716 -1.621 -0.144
O -0.091 1.812 1.543
C -0.219 0.751 2.112
C -1.544 0.135 2.430
H -1.932 -1.472 -1.896
H -1.820 -2.203 -0.288
H -0.398 1.237 -0.883
H -0.381 0.424 -2.425
H 1.599 1.679 -2.311
H 2.063 -0.012 -2.170
H 1.706 1.663 0.203
H 3.141 1.513 -0.554
H 0.435 -2.580 0.275
H 1.742 -1.301 -0.050
H 0.666 0.190 2.440
H -2.278 -0.507 -0.480
H -1.747 0.266 3.494
H -1.516 -0.935 2.228
H -2.331 0.612 1.855

Bond lengths, start to saddle to product (Å; atoms in order): C6–O7 1.42, 1.91, 3.91; C8–H21 1.10, 1.33, 3.54; C1–H21 3.23, 1.38, 1.09